Easiest reactions found, calculated (electronic energies, gas phase; products apart; machine-learned potential)

**COC1(C)C(=O)C1=O**
→ C=O.CC1=C(O)C1=O: activation energy 210 ± 2 kJ/mol; energy change -32 ± 1 kJ/mol

**OC1=NSN=C=C(S)C1**
→ OC1=NSN=CC(=S)C1: activation energy 129 ± 3 kJ/mol; energy change -131 ± 3 kJ/mol
→ O=C1CC(S)=C=NSN1: activation energy 145 ± 3 kJ/mol; energy change -26 ± 3 kJ/mol
→ N#CC(=S)C/C(O)=[NH+]\[S-]: activation energy 193 ± 3 kJ/mol; energy change -49 ± 3 kJ/mol

**CC1=CC(C#CO)O1**
→ CC(=O)/C=C/C#CO: activation energy 81 ± 1 kJ/mol; energy change -126 ± 1 kJ/mol
→ CC(=O)/C=C\C#CO: activation energy 119 ± 1 kJ/mol; energy change -121 ± 1 kJ/mol
→ C/C(O)=C/C=C=C=O: activation energy 178 ± 2 kJ/mol; energy change -203 ± 1 kJ/mol
→ CC(=O)CC=C=C=O: activation energy 206 ± 1 kJ/mol; energy change -176 ± 2 kJ/mol
→ CC1=CC(C=C=O)O1: activation energy 253 ± 1 kJ/mol; energy change -138 ± 1 kJ/mol

**C[C@@H]1CN(S)[C@@]1(Cl)C(P)=S**
→ C[C@@H]1CN(S)[C@@]1(Cl)C(=P)S: activation energy 159 ± 3 kJ/mol; energy change 2 ± 3 kJ/mol